Lowest calculated barriers found (gas phase, no zero-point energy; products apart; from a machine-learned potential)

reactant: N=C(OC#CCl)C1CO1
product: N#CC1CO1.O=C=CCl
barrier: 23 ± 1 kcal/mol
reaction energy: -22 ± 1 kcal/mol

reactant: N=C(OC#CCl)C1CO1
product: N=C=C1CO1.O=C=CCl
barrier: 54 ± 1 kcal/mol
reaction energy: 19 ± 1 kcal/mol

reactant: N=C(OC#CCl)C1CO1
product: N=C=COCC(Cl)=C=O
barrier: 65 ± 1 kcal/mol
reaction energy: -21 ± 1 kcal/mol

reactant: N=C(OC#CCl)C1CO1
product: N=C=CCOC(Cl)=C=O
barrier: 68 ± 2 kcal/mol
reaction energy: -24 ± 1 kcal/mol

reactant: C/C(=C(\O)OCCl)C(C)Cl
product: C/C=C(/C)C(O)(Cl)OCCl
barrier: 28 ± 1 kcal/mol
reaction energy: 0 ± 1 kcal/mol

reactant: C/C(=C(\O)OCCl)C(C)Cl
product: C/C=C(\C)C(=O)OCCl.Cl
barrier: 29 ± 1 kcal/mol
reaction energy: -9 ± 1 kcal/mol

reactant: C/C(=C(\O)OCCl)C(C)Cl
product: C/C=C(/C)C(=O)OCCl.Cl
barrier: 29 ± 1 kcal/mol
reaction energy: -7 ± 1 kcal/mol

reactant: C/C(=C(\O)OCCl)C(C)Cl
product: C[C@@H](Cl)[C@@H](C)C(=O)OCCl
barrier: 50 ± 1 kcal/mol
reaction energy: -27 ± 1 kcal/mol

reactant: C/C(=C(\O)OCCl)C(C)Cl
product: CC1=C(O)OCC1(C)Cl.Cl
barrier: 68 ± 1 kcal/mol
reaction energy: -8 ± 1 kcal/mol

reactant: C/C(=C(\O)OCCl)C(C)Cl
product: C/C(=C(\O)Cl)C(C)Cl.C=O
barrier: 68 ± 1 kcal/mol
reaction energy: 14 ± 1 kcal/mol

reactant: CC(C)(O)C(N=S)PF
product: CC(C)(O)C1N(S)P1F
barrier: 20 ± 2 kcal/mol
reaction energy: -20 ± 2 kcal/mol

reactant: CC(C)(O)C(N=S)PF
product: CC(C)=O.FP/C=N/S
barrier: 30 ± 2 kcal/mol
reaction energy: -2 ± 2 kcal/mol

reactant: CC(C)(O)C(N=S)PF
product: CC(C)(O)/C=N/SPF
barrier: 32 ± 2 kcal/mol
reaction energy: -32 ± 2 kcal/mol

reactant: CC(C)(O)C(N=S)PF
product: CC1(C)OSNC1PF
barrier: 47 ± 2 kcal/mol
reaction energy: -14 ± 2 kcal/mol

reactant: CC(C)(O)C(N=S)PF
product: CC(C)(O)/C(=N/S)PF
barrier: 47 ± 2 kcal/mol
reaction energy: -17 ± 2 kcal/mol